Calculated start, saddle point and product (electronic energies, gas phase; machine-learned potential, ±2 kJ/mol)

C#CN(C)[C@H]1S[C@H]1C → C#CN(C)CC(C)=S

Start (Å)
C -0.09 -0.56 -3.42
C -0.18 -0.43 -2.22
N -0.30 -0.30 -0.88
C -1.43 0.50 -0.43
C 0.95 -0.25 -0.21
S 1.69 1.34 0.40
C 1.15 -0.18 1.26
C 0.05 -0.10 2.29
H -0.02 -0.69 -4.47
H -1.11 1.52 -0.20
H -1.90 0.05 0.44
H -2.16 0.53 -1.24
H 1.68 -0.84 -0.74
H 1.99 -0.78 1.59
H -0.66 0.68 2.06
H -0.47 -1.05 2.37
H 0.50 0.12 3.26

Saddle point (Å), 189 kJ/mol above the start
C -0.29 -1.91 -2.86
C -0.29 -1.16 -1.92
N -0.31 -0.30 -0.86
C -1.62 0.01 -0.30
C 0.87 0.21 -0.43
S 2.54 1.85 0.99
C 1.21 0.75 0.86
C 0.25 0.64 2.03
H -0.29 -2.57 -3.69
H -1.56 0.95 0.23
H -1.97 -0.77 0.36
H -2.32 0.12 -1.13
H 1.68 0.20 -1.15
H 1.68 -0.36 0.71
H -0.37 1.53 2.07
H -0.38 -0.24 1.99
H 0.85 0.62 2.94

Product (Å), 12 kJ/mol from the start
C -0.08 -1.45 -3.14
C -0.13 -0.76 -2.15
N -0.17 0.01 -1.04
C -1.51 0.19 -0.49
C 0.85 -0.34 -0.06
S 1.82 2.12 0.63
C 1.01 0.76 0.99
C 0.38 0.54 2.34
H -0.03 -2.01 -4.04
H -1.49 1.01 0.22
H -1.87 -0.71 0.01
H -2.19 0.45 -1.30
H 1.79 -0.45 -0.59
H 0.61 -1.29 0.43
H -0.44 1.24 2.48
H -0.01 -0.47 2.44
H 1.10 0.73 3.12

Bond lengths, start to saddle to product (Å; atoms in order): C5–S6 1.86, 2.74, 2.72; C7–H14 1.08, 1.21, 2.16; C5–H14 2.14, 1.52, 1.10


C#CC(=O)CCCl → C=C=C=O.C=CCl

Start (Å)
C 2.37 1.09 -0.17
C 1.49 0.36 -0.56
C 0.41 -0.49 -1.04
O 0.60 -1.34 -1.88
C -0.97 -0.21 -0.47
C -0.98 -0.05 1.03
Cl -0.40 -1.53 1.84
H 3.16 1.72 0.16
H -1.33 0.72 -0.92
H -1.62 -1.02 -0.79
H -0.33 0.76 1.36
H -1.99 0.13 1.39

Saddle point (Å), 226 kJ/mol above the start
C 1.60 0.86 0.28
C 1.54 0.38 -0.92
C 0.43 -0.29 -1.49
O 0.16 -0.78 -2.54
C -0.98 -0.42 -0.32
C -0.84 -0.03 1.02
Cl -0.48 -1.23 2.22
H 2.40 1.39 0.78
H -1.65 0.21 -0.90
H -1.12 -1.48 -0.49
H 0.62 0.68 0.89
H -1.29 0.86 1.43

Product (Å), 114 kJ/mol from the start
C 2.05 0.73 0.25
C 1.93 0.32 -1.01
C 1.09 -0.28 -1.82
O 0.52 -0.78 -2.70
C -1.68 -0.40 -0.11
C -1.55 -0.03 1.16
Cl -0.81 -1.05 2.35
H 2.95 1.22 0.59
H -2.14 0.28 -0.81
H -1.34 -1.36 -0.47
H 1.27 0.57 0.99
H -1.88 0.91 1.55

Bond lengths, start to saddle to product (Å; atoms in order): C3–C5 1.51, 1.84, 3.25; C6–H11 1.09, 1.64, 2.89; C1–H11 3.11, 1.17, 1.08


CC(N)(C#CN)CF → CC([NH3+])(C#C[NH-])CF ([1,5] hydrogen shift)

Start (Å)
C 1.02 -1.11 1.09
C 0.05 -0.62 0.01
N -1.16 -1.43 0.08
C -0.30 0.79 0.24
C -0.58 1.95 0.42
N -0.82 3.27 0.63
C 0.76 -0.74 -1.34
F -0.10 -0.39 -2.36
H 1.25 -2.16 0.93
H 0.55 -1.00 2.07
H 1.94 -0.53 1.07
H -1.81 -1.12 -0.63
H -0.94 -2.40 -0.14
H -1.37 3.44 1.46
H -1.23 3.73 -0.17
H 1.07 -1.77 -1.50
H 1.62 -0.08 -1.39

Saddle point (Å), 204 kJ/mol above the start
C 1.08 -1.21 0.93
C 0.40 -0.17 0.06
N -1.10 -0.26 0.28
C 0.86 1.22 0.43
C -0.11 2.02 0.48
N -1.37 2.29 0.70
C 0.66 -0.49 -1.40
F -0.20 0.25 -2.21
H 0.74 -2.22 0.71
H 0.90 -0.99 1.98
H 2.16 -1.15 0.77
H -1.59 -0.58 -0.54
H -1.32 -0.88 1.05
H -1.51 0.95 0.54
H -1.79 2.83 -0.05
H 0.46 -1.55 -1.61
H 1.68 -0.24 -1.65

Product (Å), 159 kJ/mol from the start
C 1.05 -1.05 1.06
C 0.39 -0.19 -0.01
N -1.18 -0.43 0.14
C 0.65 1.24 0.14
C -0.25 2.09 0.45
N -1.09 2.93 0.89
C 0.69 -0.74 -1.39
F -0.20 -0.22 -2.32
H 0.79 -2.10 0.97
H 0.78 -0.68 2.04
H 2.13 -0.94 0.96
H -1.61 -0.02 -0.68
H -1.47 -1.40 0.25
H -1.46 0.13 0.95
H -1.54 3.46 0.15
H 0.59 -1.83 -1.43
H 1.70 -0.45 -1.68

Bond lengths, start to saddle to product (Å; atoms in order): N6–H14 1.01, 1.36, 2.83; N3–H14 5.07, 1.30, 1.02